Calculated relative energies of isomers, kcal/mol (gas phase, no zero-point energy; best shapes found; machine-learned potential, ±0.2 kcal/mol)

| isomer | energy |
|---|---|
| C/C=C\C=[OH+] | 0.0 |
| [OH+]=C1CCC1 | 7.8 |
| [OH+]=CC1CC1 | 8.0 |
| C=CCC=[OH+] | 11.4 |
| C1=C[OH+]CC1 | 14.3 |
| C=C[CH+]CO | 25.6 |
| C=C([CH2+])CO | 34.5 |
| CCC=C=[OH+] | 35.1 |
| C1C[C@@H]2[OH+][C@H]12 | 38.3 |